Easiest calculated reactions found for CS(=O)CO, by partner (gas phase, electronic energies; reactants and products apart; closed-shell steps only)

barrier and reaction energy in eV
methylenetrimethylphosphorane → CS(=O)COP(C)(C)(C)C   -0.06 ± 0.03   -1.00 ± 0.03
phosphaethene → CPOCS(C)=O   1.37 ± 0.02   -1.41 ± 0.02
hydrogen chloride → CSO.OCCl   1.63 ± 0.02   0.07 ± 0.02
2-methoxybutadiene → CO/C(C)=C/CC(O)S(C)=O   2.17 ± 0.09   -1.11 ± 0.03
1,3-butadiene → C/C=C\CCS(=O)CO   2.41 ± 0.03   -0.79 ± 0.03
hydrogen sulfide → CO.CS(=O)S   3.02 ± 0.09   0.05 ± 0.02